Lowest calculated barriers found (gas phase, no zero-point energy; products apart; closed-shell steps only)

Reactions of CCC[C@H](N)[C@@H](C)[C@@H](C)S
- CC=S.CCCC(N)CC: Ea = 309 ± 3 kJ/mol   reaction energy 92 ± 3 kJ/mol

Reactions of C=C=CO/C(N)=C\C
- C#CCC(C)C(N)=O: Ea = 98 ± 2 kJ/mol   reaction energy -158 ± 2 kJ/mol
- C=C[C@H]1O[C@@]1(N)C=C: Ea = 174 ± 2 kJ/mol   reaction energy -52 ± 2 kJ/mol
- C=CC=O.CC=C=N: Ea = 199 ± 3 kJ/mol   reaction energy -11 ± 2 kJ/mol
- C#C[C@H]1O[C@@]1(N)CC: Ea = 220 ± 2 kJ/mol   reaction energy 0 ± 2 kJ/mol

Reactions of CO[C@](O)(SCN)[C@H](O)SC
- COC(=O)C(O)SC.[NH3+]C[S-]: Ea = 76 ± 3 kJ/mol   reaction energy 96 ± 3 kJ/mol
- CO.CSC(O)C(=O)SCN: Ea = 191 ± 3 kJ/mol   reaction energy 13 ± 3 kJ/mol
- COC(O)(C=O)SCN.CS: Ea = 206 ± 3 kJ/mol   reaction energy 84 ± 3 kJ/mol

Reactions of O=c1cno[nH]1
- C#[N+][O-].N=C=O: Ea = 159 ± 2 kJ/mol   reaction energy 6 ± 2 kJ/mol
- Oc1cnon1: Ea = 211 ± 2 kJ/mol   reaction energy -36 ± 2 kJ/mol
- O=N/C=C1\NO1: Ea = 295 ± 2 kJ/mol   reaction energy 278 ± 2 kJ/mol
- N#C/C(O)=[NH+]\[O-]: Ea = 318 ± 2 kJ/mol   reaction energy 6 ± 2 kJ/mol
- [NH+]#CC(=O)N[O-]: Ea = 321 ± 2 kJ/mol   reaction energy 139 ± 9 kJ/mol

Reactions of CC1=C2CNP(O[SiH2]1)S2
- C=C1SP2NC1(C)[SiH2]O2: Ea = 232 ± 3 kJ/mol   reaction energy -65 ± 3 kJ/mol
- C/C([SiH2]O)=C1\CN=PS1: Ea = 242 ± 3 kJ/mol   reaction energy 28 ± 3 kJ/mol
- CC1[SiH2]OP=NCC1=S: Ea = 299 ± 3 kJ/mol   reaction energy 0 ± 3 kJ/mol

Reactions of NC1(O)ON1C#CF
- N#CC(F)OC(N)=O: Ea = 35 ± 2 kJ/mol   reaction energy -502 ± 2 kJ/mol